Lowest calculated barriers found (electronic energies, gas phase; reactants and products apart; closed-shell steps only)

From C=CC(=O)C(=O)C/N=C/C

| product | barrier (kcal/mol) | reaction energy (kcal/mol) |
|---|---|---|
| C=CC(=O)[C@@H]1C=N[C@H](C)O1 | 51.7 ± 0.7 | -6.7 ± 0.7 |
| C/C=N/CC(=O)C1=CCO1 | 52.9 ± 0.7 | 25.1 ± 0.7 |
| C=CC(=O)[C@@H]1C=N[C@@H](C)O1 | 58.7 ± 0.7 | -6.5 ± 0.7 |
| CC=[N+]=CC(=O)/C([O-])=C\C | 60.6 ± 2.1 | 40.0 ± 2.2 |
| C=CC(=O)/C([O-])=C/[NH+]=C/C | 62.7 ± 0.7 | 8.6 ± 0.7 |
| C=C=C(O)C(=O)C/N=C/C | 75.6 ± 0.7 | 16.8 ± 0.7 |

---

From C=C(S)C(/C=N/C)CN

| product | barrier (kcal/mol) | reaction energy (kcal/mol) |
|---|---|---|
| C=N[C@@H]1[C@H](CN)[C@@]1(C)S | 56.4 ± 0.6 | 8.9 ± 0.6 |
| C=N[C@@H]1[C@@H](CN)[C@@]1(C)S | 57.6 ± 0.6 | 7.6 ± 0.6 |
| C/N=C/C(CN)C(C)=S | 57.7 ± 0.6 | -4.5 ± 0.6 |
| CN1CC(=S)C(CN)C1 | 57.8 ± 0.6 | -9.4 ± 0.6 |
| C=C(S)[C@@H]1CN[C@H]1NC | 62.1 ± 0.6 | 10.9 ± 0.6 |

---

From N#CC1=NS[C@@H]2C[C@@H]2S1

| product | barrier (kcal/mol) | reaction energy (kcal/mol) |
|---|---|---|
| C=C1CSN=C(C#N)S1 | 66.6 ± 0.7 | -8.7 ± 0.6 |
| N#CC(=S)NSC1C=C1 | 72.9 ± 0.7 | 37.8 ± 0.7 |
| N#CC(N=S)SC1C=C1 | 78.8 ± 2.1 | 68.6 ± 2.1 |

---

From CC1OCO/C1=C/N

| product | barrier (kcal/mol) | reaction energy (kcal/mol) |
|---|---|---|
| C/C=C(\[O-])C=[NH2+].C=O | 47.3 ± 0.6 | 29.2 ± 0.6 |
| C/C=C(/[O-])C=[NH2+].C=O | 48.0 ± 0.6 | 34.6 ± 0.6 |
| C.N=CC1=COCO1 | 69.8 ± 0.6 | 17.5 ± 0.6 |

---

From CP(C)C(=O)C(Cl)=C=C=S

| product | barrier (kcal/mol) | reaction energy (kcal/mol) |
|---|---|---|
| CP1(C)=C([O-])C(Cl)=C=C=[S+]1 | 34.6 ± 2.1 | 20.8 ± 0.8 |
| C=PC.O=C=C(Cl)C=C=S | 51.7 ± 0.7 | 33.0 ± 0.7 |
| CP(C)C12OC(=S)C1=C2Cl | 68.0 ± 0.7 | 65.4 ± 0.7 |
| CP1CC(Cl)(C=C=S)C1=O | 87.7 ± 0.8 | -11.2 ± 0.7 |

---

From CC(F)(OSC#N)C(=O)F

| product | barrier (kcal/mol) | reaction energy (kcal/mol) |
|---|---|---|
| CC(=O)F.O=C(F)N=C=S | 57.5 ± 0.7 | -27.3 ± 0.7 |
| C=C(OSC#N)C(=O)F.F | 64.5 ± 0.7 | 17.1 ± 0.7 |
| CC(=O)C(=O)F.FN=C=S | 79.9 ± 0.7 | 54.1 ± 0.7 |
| CC(F)(F)C(=O)OSC#N | 83.2 ± 0.7 | -1.3 ± 0.7 |

---

From C/C(F)=C(/O)P

| product | barrier (kcal/mol) | reaction energy (kcal/mol) |
|---|---|---|
| C[C@@]1(F)P[C@@H]1O | 57.2 ± 0.4 | 7.0 ± 0.4 |
| CC(F)C(O)=P | 58.4 ± 0.4 | -1.6 ± 0.4 |
| CC(F)=C=P.O | 60.6 ± 0.4 | 24.9 ± 0.4 |
| C=C(F)C(O)=P.[H][H] | 62.1 ± 0.4 | 33.5 ± 0.4 |
| C=C=C(O)P.F | 66.4 ± 0.5 | 31.4 ± 0.4 |

---

From O=C1C(=S)OC1NO

| product | barrier (kcal/mol) | reaction energy (kcal/mol) |
|---|---|---|
| O=C(S)C(=O)/C=N/O | 21.4 ± 0.6 | -21.1 ± 0.6 |
| O=C=S.[C-]#[O+].[CH]NO | 39.4 ± 0.6 | 11.2 ± 0.6 |
| N=C1OC(=S)C1=O.O | 64.4 ± 0.6 | -26.4 ± 0.6 |

---

From C=C1C=CNC(C)C1

| product | barrier (kcal/mol) | reaction energy (kcal/mol) |
|---|---|---|
| C=C1C=C[NH2+]C(C)[CH-]1 | 72.2 ± 0.6 | 65.5 ± 0.6 |
| CC1=CC=NC(C)C1 | 72.8 ± 0.6 | -0.9 ± 0.6 |
| C=C1C[C@@H]2C[C@H]1CN2 | 77.8 ± 2.1 | 5.5 ± 0.6 |
| C=C=CC=N.C=CC | 78.8 ± 0.6 | 55.3 ± 0.6 |

---

From C/N=C(C=N)/N=C(/C)O

| product | barrier (kcal/mol) | reaction energy (kcal/mol) |
|---|---|---|
| CN/C(C=N)=N\C(C)=O | 2.8 ± 0.6 | -5.3 ± 0.6 |
| C=NC(=C\N)/N=C(/C)O | 36.4 ± 0.6 | 10.0 ± 0.6 |

---

From CC(=N)CSN.CC1(O)OC1=O

| product | barrier (kcal/mol) | reaction energy (kcal/mol) |
|---|---|---|
| C/C(=C/SN)N[C@@]1(O)O[C@]1(C)O | 33.1 ± 0.9 | -11.1 ± 0.8 |

---

From CCO/C=C(\Cl)NC

| product | barrier (kcal/mol) | reaction energy (kcal/mol) |
|---|---|---|
| CCOC=C=NC.Cl | 41.7 ± 0.6 | 25.4 ± 0.6 |
| C=C.CNC(Cl)C=O | 50.8 ± 0.6 | 6.6 ± 0.6 |
| CCOC/C(Cl)=N/C | 60.1 ± 0.6 | -7.9 ± 0.6 |